Isomers, calculated energies in eV (electronic energies, gas phase; best shapes found; machine-learned potential, ±0.03 eV)

CN[Si@H](O)[C@](C)(CO)[C@@H](S)Br < CN[SiH2]O[C@](C)(CO)[C@@H](S)Br < CNO[SiH2][C@](C)(CO)[C@@H](S)Br
0.00, 0.72, 2.94